Calculated reactions (gas phase, no zero-point energy; products apart; closed-shell steps only)

C[CH:1]1C(=[C:4](F)F)SC[CH2:3][O:2]1>>C/[CH:1]=C(\SC[CH:3]=[O:2])[CH:4](F)F
broken C1-O2, C3-H5; formed C4-H5
barrier 52.4 ± 0.7 kcal/mol, energy change -3.7 ± 0.7 kcal/mol

C[CH:1]1C(=[C:4](F)F)SC[CH2:3][O:2]1>>C/[CH:1]=C(/SC[CH:3]=[O:2])[CH:4](F)F
broken C1-O2, C3-H5; formed C4-H5
barrier 54.8 ± 0.7 kcal/mol, energy change -1.6 ± 0.7 kcal/mol

FC(F)=C1SCC[O:3][CH:2]1[CH3:1]>>FC(F)=C(SCC[OH:3])[CH:2]=[CH2:1]
broken C1-H4, C2-O3; formed O3-H4
barrier 69.7 ± 0.7 kcal/mol, energy change 9.9 ± 0.7 kcal/mol

CC1C(=C(F)F)S[CH2:3][CH2:2][O:1]1>>CC(C(S[CH:3]=[CH2:2])=C(F)F)[OH:1]
broken O1-C2, C3-H4; formed O1-H4
barrier 78.2 ± 0.7 kcal/mol, energy change 10.4 ± 0.7 kcal/mol

---

O[CH:1]([OH:2])[CH2:3]C=[CH2:4]>>C(=[CH2:3])[CH3:4].O[CH:1]=[O:2]
broken C1-C3, O2-H5; formed C4-H5
barrier 42.0 ± 0.2 kcal/mol, energy change 2.0 ± 0.2 kcal/mol

C=CC[CH:1]([OH:2])[OH:3]>>C=CC[CH:1]=[O:3].[OH2:2]
broken C1-O2, O3-H4; formed O2-H4
barrier 46.8 ± 0.2 kcal/mol, energy change 12.6 ± 0.2 kcal/mol

OC(C[CH:2]=[CH2:3])[OH:1]>>O[C@H]1C[C@H:2]([CH3:3])[O:1]1
broken O1-H4; formed O1-C2, C3-H4
barrier 69.0 ± 0.2 kcal/mol, energy change 7.1 ± 0.2 kcal/mol

C=C[CH2:3][CH:1](O)[OH:2]>>C=C/[CH:3]=[CH:1]/O.[OH2:2]
broken C1-O2, C3-H4; formed O2-H4
barrier 71.7 ± 0.2 kcal/mol, energy change 15.6 ± 0.2 kcal/mol

OC(C[CH:2]=[CH2:3])[OH:1]>>OC1C[CH2:2][CH2:3][O:1]1
broken O1-H4; formed O1-C3, C2-H4
barrier 76.5 ± 0.2 kcal/mol, energy change -8.0 ± 0.2 kcal/mol

C=CC[CH:1](O)[OH:2]>>C=CC[C:1](O)=[O:2].[H:3][H:4]
broken C1-H3, O2-H4; formed H3-H4
barrier 81.0 ± 0.3 kcal/mol, energy change 10.2 ± 0.2 kcal/mol

---

O=[CH:3][S:2]CCC[NH2:1]>>O=[CH:3][NH:1]CCC[SH:2]
broken N1-H4, S2-C3; formed N1-C3, S2-H4
barrier 34.5 ± 0.5 kcal/mol, energy change -8.0 ± 0.5 kcal/mol

C(C[CH2:2][NH2:1])S[CH:3]=[O:4]>>C(C[CH:2]=[NH:1])S[CH2:3][OH:4]
broken N1-H5, C2-H6; formed C3-H6, O4-H5
barrier 45.0 ± 0.5 kcal/mol, energy change 11.6 ± 0.5 kcal/mol

NCC[CH2:1][S:2]C=[O:3]>>NCC[CH2:1][O:3]C=[S:2]
broken C1-S2; formed C1-O3
barrier 60.0 ± 0.5 kcal/mol, energy change 10.3 ± 0.5 kcal/mol

N[CH2:1]CCS[CH:2]=[O:3]>>N[C@H:1]1CCS[C@H:2]1[OH:3]
broken C1-H4; formed C1-C2, O3-H4
barrier 83.1 ± 0.5 kcal/mol, energy change -6.0 ± 0.5 kcal/mol

---

CC(C1=NC1)/C(=[N:1]/C)[O:2][CH2:3][NH2:4]>>CC(C1=NC1)C([NH:1]C)=[O:2].[CH2:3]=[NH:4]
broken O2-C3, N4-H5; formed N1-H5
barrier 34.5 ± 0.8 kcal/mol, energy change -0.7 ± 0.8 kcal/mol

C/N=C(/C(C)C1=NC1)[O:1][CH2:2][NH2:3]>>C/N=C(/C(C)C1=NC1)[OH:1].[CH2:2]=[NH:3]
broken O1-C2, N3-H4; formed O1-H4
barrier 37.3 ± 0.8 kcal/mol, energy change 15.8 ± 0.8 kcal/mol

C/N=C(\OCN)C(C)[C:1]1=N[CH2:2]1>>C/N=C(\OCN)C(C)[C:1]#[N+][CH2-:2]
broken C1-C2
barrier 65.5 ± 0.8 kcal/mol, energy change 12.8 ± 0.8 kcal/mol

C/N=[C:1](/C(C)C1=NC1)[O:2][CH2:3]N>>C/N=[CH:1]/C(C)C1=NC1.N[CH:3]=[O:2]
broken C1-O2, C3-H4; formed C1-H4
barrier 74.2 ± 0.8 kcal/mol, energy change -1.4 ± 0.8 kcal/mol

---

CC1=N[C@@:1](C)([C:2]#N)[C@@H](C)[CH2:3]1>>CC1=[CH:3]C(C)[C:1](C)=N1.N#[CH:2]
broken C1-C2, C3-H4; formed C2-H4
barrier 58.6 ± 0.7 kcal/mol, energy change 25.7 ± 0.7 kcal/mol

C[C@H]1CC([CH3:1])=N[C@@]1(C)C#[N:2]>>C[C@H]1CC(=[CH2:1])[N-][C@@]1(C)C#[NH+:2]
broken C1-H3; formed N2-H3
barrier 64.8 ± 0.7 kcal/mol, energy change 64.5 ± 0.7 kcal/mol

CC1=N[C@@:1](C)(C#N)[C@@H:2](C)[CH2:3]1>>CC(/N=[C:1](/C)C#N)=[CH:3]/[CH2:2]C
broken C1-C2, C3-H4; formed C2-H4
barrier 93.5 ± 0.7 kcal/mol, energy change 22.1 ± 0.7 kcal/mol

---

O[C@@:1]12N[C@@H:2]1[C@H:3]([Br:4])O2>>O[C:1]1([Br:4])N[CH:2]=[CH:3]O1
broken C1-C2, C3-Br4; formed C1-Br4
barrier 26.9 ± 0.5 kcal/mol, energy change -37.7 ± 0.5 kcal/mol

N1[C@@:2]2([OH:1])O[C@@H:4]([Br:5])[C@@H:3]12>>[BrH:5].[nH]1[c:2](=[O:1])o[cH:4][cH:3]1
broken O1-H6, C2-C3, C4-Br5; formed Br5-H6
barrier 26.9 ± 0.5 kcal/mol, energy change -48.8 ± 0.5 kcal/mol

Br[C@@H]1O[C@@:2]2([OH:1])[C@@H]1[NH:3]2>>Br[C@@H]1O[C:2](=[O:1])[C@@H]1[NH2:3]
broken O1-H4, C2-N3; formed N3-H4
barrier 37.9 ± 0.5 kcal/mol, energy change -41.0 ± 0.5 kcal/mol

---

C[C@H](N)[C@@H](O)[C@@H:3]([S:2]C#[CH:1])[CH3:4]>>C(=[CH2:1])=[S:2].C[C@H](N)[C@@H](O)[CH:3]=[CH2:4]
broken S2-C3, C4-H5; formed C1-H5
barrier 43.2 ± 0.7 kcal/mol, energy change 12.1 ± 0.7 kcal/mol

C[C@H](N)[C@@H:4](O)[C@H:3](C)[S:2]C#[CH:1]>>C(=[CH2:1])=[S:2].CC(N)/[C:4](O)=[CH:3]/C
broken S2-C3, C4-H5; formed C1-H5
barrier 44.8 ± 0.7 kcal/mol, energy change 5.3 ± 0.7 kcal/mol

C[C@H](S[C:2]#[CH:1])[C@H](O)[C@H:3](C)N>>C[C@@H]1S[C:2](=[CH2:1])[C@@:3](C)(N)[C@H]1O
broken C3-H4; formed C1-H4, C2-C3
barrier 71.3 ± 2.1 kcal/mol, energy change -38.6 ± 0.7 kcal/mol

C[C@H](SC#[CH:1])[C@H](O)[C@H](C)[NH2:2]>>C[C@@H]1S[C][CH2:1][NH:2][C@@H](C)[C@H]1O
broken N2-H3; formed C1-N2, C1-H3
barrier 73.3 ± 0.7 kcal/mol, energy change 19.4 ± 0.7 kcal/mol

C#CS[C@@H:1](C)[C@@H:2]([C@H](C)N)[OH:3]>>C#CS/[C:1](C)=[CH:2]\C(C)N.[OH2:3]
broken C1-H4, C2-O3; formed O3-H4
barrier 78.8 ± 0.7 kcal/mol, energy change 15.7 ± 0.7 kcal/mol

C#CS[C@@H](C)[C@H:1]([OH:2])[C@H:3](C)N>>C#CSC(C)/[CH:1]=[C:3](\C)N.[OH2:2]
broken C1-O2, C3-H4; formed O2-H4
barrier 81.2 ± 0.7 kcal/mol, energy change 9.8 ± 0.7 kcal/mol

---

COCC([C:3](C)(C)[O:2]N=[CH2:1])=[O:4]>>COCC(=[C:3](C)C)[O:4][CH2:1]N=[O:2]
broken O2-C3; formed C1-O4
barrier 53.7 ± 0.8 kcal/mol, energy change 28.3 ± 0.8 kcal/mol

C=[N:1][O:2][C:3](C)(C)[C:4](=O)COC>>C=[N:1][C:4](=O)COC.C[C:3](C)=[O:2]
broken N1-O2, C3-C4; formed N1-C4
barrier 56.2 ± 2.1 kcal/mol, energy change -22.6 ± 0.8 kcal/mol

COCC(=O)[C:3](C)([O:2]N=[CH2:1])[CH3:4]>>COCC(=O)[C:3](C)=[CH2:4].N([CH3:1])=[O:2]
broken O2-C3, C4-H5; formed C1-H5
barrier 61.9 ± 0.8 kcal/mol, energy change 30.4 ± 0.8 kcal/mol